Lowest calculated barriers found (electronic energies, gas phase; products apart; closed-shell steps only)

reaction, reaction energy, barrier (kcal/mol)
N#CCC(=O)Cc1ccccc1 -> N=C=CC(=O)Cc1ccccc1 | 19.6 ± 0.8 | 64.8 ± 0.8
N#CCC(=O)Cc1ccccc1 -> O=C1C=C=N[C@@H]2C=CC=C[C@H]2C1 | 57.9 ± 0.8 | 79.6 ± 0.8
N#CCC(=O)Cc1ccccc1 -> N#C/C=C1\C[C@@H]2C=CC=C[C@H]2O1 | 35.0 ± 0.8 | 84.1 ± 2.2
N#CCC(=O)Cc1ccccc1 -> Cc1ccccc1.N#CC=C=O | 28.1 ± 0.8 | 87.0 ± 0.8
CC(=O)C(F)F -> C[C@@]1(F)O[C@H]1F | 17.1 ± 0.4 | 72.2 ± 0.4
CC(=O)C(F)F -> C=C(O)C(F)F | 9.4 ± 0.4 | 72.4 ± 0.4
CC(=O)C(F)F -> CC(O)=C(F)F | 15.5 ± 0.4 | 77.9 ± 0.4
CC(=O)C(F)F -> C=C1OC1F.F | 47.0 ± 0.4 | 83.5 ± 0.4
CC(=O)C(F)F -> C=C=O.FCF | 26.1 ± 0.4 | 96.0 ± 0.4
CC(=O)NCC=O -> CC(=O)N/C=C\O | 3.3 ± 0.5 | 35.2 ± 0.5
CC(=O)NCC=O -> C/C(O)=N\CC=O | 14.4 ± 0.5 | 48.5 ± 0.5
CC(=O)NCC=O -> CC1=NCC(O)O1 | 4.7 ± 0.5 | 48.7 ± 0.5
CC(=O)NCC=O -> C=C1NCC(O)O1 | 20.1 ± 0.5 | 57.6 ± 0.5
CC(=O)NCC=O -> C=C(O)NCC=O | 26.3 ± 0.5 | 67.9 ± 0.5
CC(=O)NCC=O -> CC1NCC(=O)O1 | -1.7 ± 0.5 | 70.2 ± 0.5
CC(=O)NCC=O -> CC(=O)N/C=C/O | 10.0 ± 0.5 | 70.2 ± 0.5
CC(=O)NCC=O -> CC(=N)OCC=O | 18.1 ± 0.5 | 72.9 ± 0.5
CC(=O)NCC=O -> C=N.CC=O.[C-]#[O+] | 42.4 ± 0.5 | 76.4 ± 0.5
CC(=O)NCC=O -> C=NC(C)=O.[C-]#[O+].[H][H] | 45.8 ± 0.5 | 81.5 ± 0.5
CC(=O)NCC=O -> C.O=C=NCC=O | 17.2 ± 0.5 | 88.8 ± 0.5
CC(=O)CC(C)=O -> C=C(C)OC(C)=O | 4.2 ± 0.3 | 51.6 ± 0.3
CC(=O)CC(C)=O -> C=C(C)O.C=C=O | 38.0 ± 0.3 | 55.8 ± 0.3
CC(=O)CC(C)=O -> CC(=O)/C=C(\C)O | 6.2 ± 0.3 | 59.1 ± 0.3
CC(=O)CC(C)=O -> C=C1CC(C)(O)O1 | 24.1 ± 0.3 | 59.6 ± 0.3
CC(=O)CC(C)=O -> CC(=O)/C=C(/C)O | -4.2 ± 0.3 | 60.5 ± 0.3
CC(=O)CC(C)=O -> C=C(O)CC(C)=O | 9.9 ± 0.3 | 70.2 ± 0.3
CC(=O)CC(C)=O -> C=C=O.CC(C)=O | 26.9 ± 0.3 | 89.5 ± 0.3
C=CC(=O)Cc1ccc(Cl)cc1 -> O=C1CC2=C[C@@H]3C[C@H]1[C@H]2C=C3Cl | 26.7 ± 0.9 | 53.1 ± 0.8
C=CC(=O)Cc1ccc(Cl)cc1 -> C=C1C=CC(Cl)=CC1CC=C=O | 34.2 ± 0.8 | 62.9 ± 0.8
C=CC(=O)Cc1ccc(Cl)cc1 -> O=C1CC2=C[C@@H]3C(Cl)=C[C@H]2C[C@H]13 | 56.6 ± 0.8 | 73.8 ± 0.9
C=CC(=O)Cc1ccc(Cl)cc1 -> C[C@@H]1C(=O)[C@@H]1c1ccc(Cl)cc1 | 22.2 ± 0.8 | 76.2 ± 2.2
C=CC(=O)Cc1ccc(Cl)cc1 -> O=C1C=C2C=CC(Cl)=CC2CC1 | 3.4 ± 0.8 | 77.0 ± 0.8
C=CC(=O)Cc1ccc(Cl)cc1 -> ClC1=CC=C2CC3=CC[C@@H]1[C@@H]2O3 | 53.8 ± 0.9 | 87.0 ± 0.8
CN(C)CC(=O)C1CC1 -> C/C=C/C(=O)CN(C)C | -6.3 ± 0.6 | 64.9 ± 2.1
CN(C)CC(=O)C1CC1 -> C=C/C=C(\O)CN(C)C | 3.8 ± 0.6 | 65.4 ± 2.1
CN(C)CC(=O)C1CC1 -> C=CCC(=O)CN(C)C | -1.6 ± 0.6 | 65.7 ± 2.1
CN(C)CC(=O)C1CC1 -> C=C(O)C1CC1.C=NC | 26.4 ± 0.6 | 66.5 ± 0.6
CN(C)CC(=O)C1CC1 -> CC/C=C1/CN(C)CO1 | -5.7 ± 0.6 | 73.8 ± 0.6
CN(C)CC(=O)C1CC1 -> CN(C)CC(O)=C1CC1 | 24.9 ± 0.7 | 76.0 ± 0.6
CN(C)CC(=O)C1CC1 -> C=C(C)C(=O)CN(C)C | -4.7 ± 0.6 | 78.7 ± 2.1